Calculated barriers (gas phase, electronic energies)

C=C[C@@H](C[C@H](C)CC)SC#N

| product | barrier (kcal/mol) |
|---|---|
| CCC(C)C/C=C/CN=C=S | 25.7 ± 0.8 |
| C=C/C=C/C(C)CC.N=C=S | 41.4 ± 0.8 |
| C=C=CCC(C)CC.N=C=S | 55.8 ± 0.8 |
| C.C=CC(CC(=C)C)SC#N | 96.8 ± 2.1 |